Computed reactions, easiest found (gas phase, electronic energies; products apart; closed-shell steps only; from a machine-learned potential, ±3 kJ/mol)

product, barrier, reaction energy (kJ/mol)

**CC[C@@H](CF)C[C@H](C)S**
C/C=C/C(CC)CF.S	277	80
CC=S.CCC(C)CF	344	87

* * *

**ClC[C@@H]1C2=C[C@H]21**
Cl[C@@H]1[C@H]2C=C[C@@H]12	148	-121
Cl[C@H]1[C@H]2C=C[C@@H]12	158	-116
ClCC=C1C=C1	172	-87

* * *

**CCSCOC(=O)C#CCl**
C=O.CCSC(Cl)=C=C=O	163	60
CCSC=O.O=C=C=CCl	219	35
C=S.CCOC(=O)C#CCl	347	102
CC1SCOC(O)=C=C1Cl	386	-2
O=C(C#CCl)CCSCO	388	35

* * *

**CC(C)=NC(S)=C=CN**
C=C(C)/N=C(S)\C=C\N	107	-82
CC(C)=NC([S-])=C=C[NH3+]	132	103
CC(C)=NC(=S)/C=C\N	148	-150
CC(C)/N=C(/S)C#CN	157	4